Computed reactions and their energies (gas phase, no zero-point energy; relative to separate molecules; products apart, ions in contact; closed-shell steps only; from a machine-learned potential)

reactant: O.O=S(=O)(Cl)CCCO
product: Cl.O=S(=O)(O)CCCO
reaction energy: -5.2 ± 0.6 kcal/mol

reactant: O.O=S(=O)(Cl)CCCO
product: O=S(O)(O)(Cl)CCCO
reaction energy: 32.7 ± 0.7 kcal/mol

* * *

reactant: CC(=O)CC(=O)N(C)C[SiH3]
product: CC1CC(=O)N(C)C[SiH2]O1
reaction energy: -33.1 ± 0.7 kcal/mol

reactant: CC(=O)CC(=O)N(C)C[SiH3]
product: CC(=O)CC1O[SiH2]CN1C
reaction energy: -17.3 ± 0.7 kcal/mol

reactant: CC(=O)CC(=O)N(C)C[SiH3]
product: C=C(O)CC(=O)N(C)C[SiH3]
reaction energy: 10.3 ± 0.7 kcal/mol

reactant: CC(=O)CC(=O)N(C)C[SiH3]
product: C/C(O)=C\C(=O)N(C)C[SiH3]
reaction energy: 9.5 ± 0.7 kcal/mol

reactant: CC(=O)CC(=O)N(C)C[SiH3]
product: C/C(O)=C/C(=O)N(C)C[SiH3]
reaction energy: -1.9 ± 0.7 kcal/mol

reactant: CC(=O)CC(=O)N(C)C[SiH3]
product: C/N=C\[SiH3].CC(=O)CC=O
reaction energy: 41.6 ± 0.7 kcal/mol

* * *

reactant: O=S1(=O)CCC=C1F
product: O=S1(O)=CCC=C1F
reaction energy: 43.3 ± 0.6 kcal/mol

reactant: O=S1(=O)CCC=C1F
product: O=S1(O)=C(F)C=CC1
reaction energy: 50.1 ± 0.6 kcal/mol

reactant: O=S1(=O)CCC=C1F
product: C=C/C=C(/F)S(=O)O
reaction energy: 17.6 ± 0.6 kcal/mol

* * *

reactant: C=CCCN(C)C(=O)CCOC
product: COC/C=C1\OCCCCN1C
reaction energy: 13.8 ± 0.8 kcal/mol

reactant: C=CCCN(C)C(=O)CCOC
product: C=CC=C.CNC(=O)CCOC
reaction energy: 13.1 ± 0.8 kcal/mol

* * *

reactant: CS(=O)(=O)CS(=O)(=O)Cl.NN
product: CS(=O)(=O)CS(=O)(=O)NN.Cl
reaction energy: -9.7 ± 0.8 kcal/mol

reactant: CS(=O)(=O)CS(=O)(=O)Cl.NN
product: CS(=O)(=O)CS(=O)(O)(Cl)NN
reaction energy: 28.4 ± 0.8 kcal/mol

reactant: CS(=O)(=O)CS(=O)(=O)Cl.NN
product: CS(=O)(O)(CS(=O)(=O)Cl)NN
reaction energy: 41.1 ± 0.8 kcal/mol

reactant: CS(=O)(=O)CS(=O)(=O)Cl.NN
product: CS(=O)(=O)CS(=O)O.Cl.N=N
reaction energy: 15.5 ± 0.8 kcal/mol

* * *

reactant: CN(CCCO)C(=O)CC1CC1
product: C=CCO.CNC(=O)CC1CC1
reaction energy: 18.5 ± 0.8 kcal/mol

reactant: CN(CCCO)C(=O)CC1CC1
product: CN1CC[C@@H](O)[C@]1(O)CC1CC1
reaction energy: 6.0 ± 0.8 kcal/mol

* * *

reactant: CS(=O)(=O)CS(=O)(=O)Cl.c1cc[nH]c1
product: C1=CC[NH+]=C1.CS(=O)([O-])=CS(=O)(=O)Cl
reaction energy: 20.1 ± 1.0 kcal/mol

reactant: CS(=O)(=O)CS(=O)(=O)Cl.c1cc[nH]c1
product: CS(=O)(=O)C=S(=O)(Cl)OC1C=CNC1
reaction energy: 41.8 ± 1.0 kcal/mol

* * *

reactant: CN(CC1CC1)C(=O)CC1CCC1
product: CCC/C=C/C(=O)N(C)CC1CC1
reaction energy: -5.4 ± 0.9 kcal/mol

reactant: CN(CC1CC1)C(=O)CC1CCC1
product: C=C1CC1.CNC(=O)CC1CCC1
reaction energy: 28.9 ± 0.9 kcal/mol

* * *

reactant: C=CCS(=O)(=O)Cl.C=CO
product: CC(CC=O)CS(=O)(=O)Cl
reaction energy: -32.7 ± 0.7 kcal/mol

reactant: C=CCS(=O)(=O)Cl.C=CO
product: C=CCS(=O)(O)(Cl)CC=O
reaction energy: 34.1 ± 0.7 kcal/mol

reactant: C=CCS(=O)(=O)Cl.C=CO
product: C=CCS(=O)(O)(Cl)OC=C
reaction energy: 38.8 ± 0.7 kcal/mol

reactant: C=CCS(=O)(=O)Cl.C=CO
product: C=CC=S(=O)(Cl)OC(C)O
reaction energy: 17.9 ± 0.7 kcal/mol

reactant: C=CCS(=O)(=O)Cl.C=CO
product: C=CC=S(=O)(Cl)OCCO
reaction energy: 30.7 ± 0.7 kcal/mol

* * *

reactant: C=[N+](C)[O-].CSCS(=O)(=O)Cl
product: CSCS1(=O)(Cl)OCN(C)O1
reaction energy: 22.4 ± 0.8 kcal/mol

reactant: C=[N+](C)[O-].CSCS(=O)(=O)Cl
product: C=[N+](C)OC.O=S(=O)(Cl)C[S-]
reaction energy: 37.4 ± 0.8 kcal/mol

reactant: C=[N+](C)[O-].CSCS(=O)(=O)Cl
product: C=NC.CS(=O)CS(=O)(=O)Cl
reaction energy: -12.2 ± 0.8 kcal/mol

reactant: C=[N+](C)[O-].CSCS(=O)(=O)Cl
product: C=NC.CSCS1(=O)(Cl)OO1
reaction energy: 65.3 ± 0.8 kcal/mol

* * *

reactant: O=S1(=O)CCC=C1C1CC1
product: O=S1(=O)CCC2CCC=C21
reaction energy: -15.6 ± 0.7 kcal/mol

reactant: O=S1(=O)CCC=C1C1CC1
product: O=S1(O)=C(C2CC2)C=CC1
reaction energy: 45.4 ± 0.7 kcal/mol

reactant: O=S1(=O)CCC=C1C1CC1
product: O=S1(O)=CCC=C1C1CC1
reaction energy: 44.2 ± 0.7 kcal/mol

reactant: O=S1(=O)CCC=C1C1CC1
product: C/C=C\C1(C2CC2)OS1=O
reaction energy: 25.6 ± 0.7 kcal/mol

* * *

reactant: CC(C)=NC(=O)Cl
product: CC(C)(Cl)N=C=O
reaction energy: -6.6 ± 0.5 kcal/mol

reactant: CC(C)=NC(=O)Cl
product: C=C(C)N=C=O.Cl
reaction energy: 10.8 ± 0.5 kcal/mol

reactant: CC(C)=NC(=O)Cl
product: C=C(C)/N=C(\O)Cl
reaction energy: 16.5 ± 0.5 kcal/mol